Calculated reactions, lowest barriers found (electronic energies, gas phase; products apart; closed-shell steps only; machine-learned potential, ±0.03 eV)

reactant: C=CC(=O)OC[Si](C)(C)C
product: C=C=C(O)OC[Si](C)(C)C
reaction energy: 1.90 eV
barrier: 3.33 eV

reactant: C=CC(=O)OC[Si](C)(C)C
product: C=CC1(O)C[Si](C)(C)CO1
reaction energy: 0.48 eV
barrier: 3.58 eV

reactant: C=CC(=O)OC[Si](C)(C)C
product: C=C=C=O.C[Si](C)(C)CO
reaction energy: 2.55 eV
barrier: 3.66 eV

reactant: C=CC(=O)OC[Si](C)(C)C
product: C=CC(C)=O.C[Si]1(C)CO1
reaction energy: 1.25 eV
barrier: 3.98 eV

reactant: C=CC(=O)OC[Si](C)(C)C
product: C=CC(=O)OC.C=[Si](C)C
reaction energy: 2.19 eV
barrier: 4.06 eV

reactant: C=CC(=O)OC[Si](C)(C)C
product: C.C=CC(=O)OC[Si](=C)C
reaction energy: 2.32 eV
barrier: 4.21 eV

reactant: C=CC(=O)OC[Si](C)(C)C
product: C[Si]1(C)CCC=C(O)OC1
reaction energy: 0.57 eV
barrier: 4.44 eV

reactant: C=CC/C=C/C(=O)OCC=C
product: C=CC/C=C/C=O.C=CC=O
reaction energy: 1.08 eV
barrier: 3.39 eV

reactant: CO/C=C/C(=O)OCCF
product: C=CF.CO/C=C/C(=O)O
reaction energy: 0.63 eV
barrier: 2.53 eV

reactant: CO/C=C/C(=O)OCCF
product: C=COC(=O)/C=C/OC.F
reaction energy: 0.66 eV
barrier: 3.01 eV

reactant: CO/C=C/C(=O)OCCF
product: COCC=C=O.O=CCF
reaction energy: 1.73 eV
barrier: 3.15 eV

reactant: CO/C=C/C(=O)OCCF
product: O/C(=C\C1CO1)OCCF
reaction energy: 1.43 eV
barrier: 3.33 eV

reactant: CO/C=C/C(=O)OCCF
product: CO[C@@H]1CCOC(=O)[C@@H]1F
reaction energy: -0.14 eV
barrier: 4.33 eV

reactant: CO/C=C/C(=O)OCCF
product: C=O.COC(C=C=O)CF
reaction energy: 1.83 eV
barrier: 4.62 eV

reactant: C=CC/C=C/C(=O)OCC(C)(C)C
product: CC(C)(C)COC(=O)[C@@H]1C[C@@H]2C[C@@H]21
reaction energy: 0.52 eV
barrier: 2.90 eV